Loss of carbon dioxide: 10 computed examples (gas phase, electronic energies; products apart; from a machine-learned potential, ±0.7 kcal/mol)

(reaction energy; kcal/mol)
CS(=O)(=O)N(C(=O)O)c1ccco1>>CS(=O)(O)=Nc1ccco1.O=C=O  16
CP(C)N(C(=O)O)C1CO1>>C[PH](C)=NC1CO1.O=C=O  12
CC(C)N(N)C(=O)O>>CC(C)NN.O=C=O  5
N#CCN(Cl)C(=O)O>>N#CCNCl.O=C=O  -5
NCN(OC(F)(F)F)C(=O)O>>NCNOC(F)(F)F.O=C=O  -4
COCN(C(=O)O)C1CC1>>COCNC1CC1.O=C=O  3
Nc1ccc(N(Br)C(=O)O)cc1>>NC1=CC/C(=N/Br)C=C1.O=C=O  14
CCN(CCl)C(=O)O>>CCNCCl.O=C=O  2
CCN([SiH3])C(=O)O>>CCN[SiH3].O=C=O  6
O=C(O)N(CCO)c1ccc(Cl)cc1>>O=C=O.OCC/N=C1\C=CC(Cl)=CC1  27